Calculated reaction energies (gas phase, no zero-point energy; reactants and products apart; closed-shell steps only)

{"reactant": "C=C=C(C)OC(C)C", "reactions_kcal_mol": [{"product": "C=CC.C=CC(C)=O", "reaction_energy": -6.1, "error": 0.3, "type": "loss of propene"}, {"product": "CC#CC.CC(C)=O", "reaction_energy": -0.4, "error": 0.3, "type": "loss of acetone"}, {"product": "C=C(C(C)=O)C(C)C", "reaction_energy": -33.0, "error": 0.3, "type": "[1,3] shift of a group"}, {"product": "C=C=C(C)O.C=CC", "reaction_energy": 19.5, "error": 0.3, "type": "loss of propene"}, {"product": "C=C=CC.CC(C)=O", "reaction_energy": 3.6, "error": 0.3, "type": "loss of acetone"}]}

---

{"reactant": "CCC[C@@](C)(Br)[C@@](C)(Cl)CC", "reactions_kcal_mol": [{"product": "C=C(CC)C(C)(Br)CCC.Cl", "reaction_energy": 15.9, "error": 0.8, "type": "loss of hydrogen chloride"}, {"product": "C/C=C(\\C)C(C)(Br)CCC.Cl", "reaction_energy": 15.4, "error": 0.8, "type": "loss of hydrogen chloride"}]}

---

{"reactant": "CCC(C)(Cl)C(O)=S", "reactions_kcal_mol": [{"product": "CCC(C)(Cl)C(=O)S", "reaction_energy": -4.8, "error": 0.6, "type": "[1,3] hydrogen shift"}, {"product": "CCC1(C)SC1=O.Cl", "reaction_energy": 18.0, "error": 0.6, "type": "loss of hydrogen chloride"}, {"product": "CC(C)(CCl)C(O)=S", "reaction_energy": -2.0, "error": 0.6}, {"product": "CCC(C)Cl.O=C=S", "reaction_energy": -12.2, "error": 0.6}]}

---

{"reactant": "C/C(O)=C(\\C)F.NC/C=C/[SiH3]", "reactions_kcal_mol": [{"product": "CC(=O)[C@@](C)(F)[C@H](CN)C[SiH3]", "reaction_energy": -34.3, "error": 0.8, "type": "addition"}, {"product": "C=C(F)[C@@](C)(O)[C@@H]([SiH3])CCN", "reaction_energy": -15.9, "error": 0.8, "type": "addition"}, {"product": "C[C@@H](F)[C@](C)(O)[C@@H](C=[SiH2])CN", "reaction_energy": -0.3, "error": 0.8, "type": "addition"}, {"product": "C/C(F)=C(\\C)OC([SiH3])CCN", "reaction_energy": -4.6, "error": 0.8, "type": "addition"}, {"product": "C[C@]1(F)[C@H](CN)[C@@H]([SiH3])[C@@]1(C)O", "reaction_energy": -22.7, "error": 0.8, "type": "[2+2] cycloaddition"}]}

---

{"reactant": "CCC1(N)CC1=S", "reactions_kcal_mol": [{"product": "C=C([S-])C(=[NH2+])CC", "reaction_energy": -15.2, "error": 0.5, "type": "ring opening"}, {"product": "C=C1SC1(N)CC", "reaction_energy": -16.1, "error": 0.5, "type": "[1,3] shift of a group"}, {"product": "CC[C@@]12C[C@]1(N)S2", "reaction_energy": 2.9, "error": 0.5}]}

---

{"reactant": "CC(O)=C=C(Cl)C1(N)CO1", "reactions_kcal_mol": [{"product": "CC(O)=C=C(Cl)C(=N)CO", "reaction_energy": -17.9, "error": 0.7}, {"product": "C/C(O)=C1/OCC(N)=C1Cl", "reaction_energy": -38.4, "error": 0.7, "type": "[1,3] shift of a group"}, {"product": "C=C(O)C#CC1(N)CO1.Cl", "reaction_energy": 19.9, "error": 0.7, "type": "loss of hydrogen chloride"}, {"product": "CC(=O)/C=C(\\Cl)C1(N)CO1", "reaction_energy": -22.3, "error": 0.7, "type": "[1,3] hydrogen shift"}, {"product": "C/C(O)=C/C(Cl)=C(/N)C=O", "reaction_energy": -46.2, "error": 0.7}]}

---

{"reactant": "C/C(=C\\N)N(C)C", "reactions_kcal_mol": [{"product": "C=C([CH-]N)[NH+](C)C", "reaction_energy": 51.2, "error": 0.5, "type": "[1,3] hydrogen shift"}, {"product": "C=C(C=N)N(C)C.[H][H]", "reaction_energy": 29.4, "error": 0.5, "type": "loss of hydrogen"}]}

---

{"reactant": "C/C=C(\\OC)C(=S)C(C)Br", "reactions_kcal_mol": [{"product": "Br.C=CC(=S)/C(=C/C)OC", "reaction_energy": 19.4, "error": 0.7, "type": "loss of hydrogen bromide"}, {"product": "CCC1(OC)S/C1=C(/C)Br", "reaction_energy": 2.9, "error": 0.7}, {"product": "C=[O+]/C(CC)=C(\\[S-])C(C)Br", "reaction_energy": 33.9, "error": 0.7, "type": "[1,4] hydrogen shift"}, {"product": "C=C/C(OC)=C(/S)C(C)Br", "reaction_energy": 1.6, "error": 0.7, "type": "[1,5] hydrogen shift"}, {"product": "CC(C)C(=O)C(=S)C(C)Br", "reaction_energy": -22.1, "error": 0.7, "type": "[1,3] shift of a group"}, {"product": "C=C[C@@H](OC)C(=S)[C@@H](C)Br", "reaction_energy": 5.7, "error": 0.7}]}

---

{"reactant": "C=C/C=C(/C(=O)C#N)c1cccs1", "reactions_kcal_mol": [{"product": "N#CC(=O)C1=C2SC=CC2CC=C1", "reaction_energy": -5.6, "error": 0.9, "type": "ring closure (ring of 6)"}]}

---

{"reactant": "CCC(C)(Br)C(=O)/C(Cl)=C/F", "reactions_kcal_mol": [{"product": "Br.C=C(CC)C(=O)/C(Cl)=C/F", "reaction_energy": 18.1, "error": 0.8, "type": "loss of hydrogen bromide"}, {"product": "C[C@@H]1[C@@](C)(Br)C(=O)[C@@]1(Cl)CF", "reaction_energy": -2.6, "error": 0.8}, {"product": "C=C(Br)CC.O=C=C(Cl)CF", "reaction_energy": 32.2, "error": 0.8}]}

---

{"reactant": "CC1=NC(ONC#N)S1", "reactions_kcal_mol": [{"product": "CC(=S)/N=C/ONC#N", "reaction_energy": -7.8, "error": 0.7, "type": "ring opening"}, {"product": "CC1=NC(=O)S1.N=C=N", "reaction_energy": -42.8, "error": 0.6}, {"product": "CC#N.N#CNOC=S", "reaction_energy": -1.3, "error": 0.7, "type": "retro-[2+2] cycloaddition"}]}

---

{"reactant": "C=C/C=C(\\CN)C(=O)C1CCC1", "reactions_kcal_mol": [{"product": "C/C=C\\C(=C\\N)C(=O)C1CCC1", "reaction_energy": -11.9, "error": 0.8, "type": "[1,5] hydrogen shift"}, {"product": "C=C/C=C(\\CN)C(O)=C1CCC1", "reaction_energy": 11.7, "error": 0.8, "type": "[1,3] hydrogen shift"}]}